Calculated barriers (gas phase, electronic energies; relative to separate molecules; from a machine-learned potential, ±0.9 kcal/mol)

**CC(=O)C(N)=O.Nc1ccccc1**

| product | barrier (kcal/mol) | kind |
|---|---|---|
| C[C@@](O)(C(N)=O)[C@@H]1C=CC=CC1=N | 37.6 | addition |
| CC(=O)[C@@](N)(O)[C@@H]1C=CC=CC1=N | 48.1 | addition |
| CC(=O)C(=N)O[C@@H]1C=CC=C[C@H]1N | 71.0 | addition |